Computed reactions and their energies (electronic energies, gas phase; relative to separate molecules; machine-learned potential, ±0.4 kcal/mol)

COC[C:1]#[CH:2].c1c[cH:4]o[cH:3]1>>COC[C:1]1=[CH:2][C@@H:3]2C=C[C@H:4]1O2
formed C1–C4, C2–C3
reaction energy -13.6 kcal/mol

COCC#[CH:1].c1c[cH:3]o[cH:2]1>>COCC#[C:1][CH:2]1C=C[CH2:3]O1
broken C1–H4; formed C1–C2, H4–C3
reaction energy -3.5 kcal/mol

CO[CH2:1]C#[CH:2].c1c[cH:4]o[cH:3]1>>CO[CH:1]=C=[CH:2][CH:4]1C=C[CH2:3]O1
broken C1–H5; formed C2–C4, H5–C3
reaction energy -7.9 kcal/mol

C#CCO[CH3:1].c1c[cH:3]o[cH:2]1>>C#CCO[CH2:1][CH:3]1C=C[CH2:2]O1
broken C1–H4; formed C1–C3, H4–C2
reaction energy -5.0 kcal/mol

C[O:2][CH2:1][C:3]#[CH:4].c1co[cH:5]c1>>C[O:2][C:3]([CH2:1][c:5]1ccco1)=[CH2:4]
broken C1–O2, C5–H6; formed C1–C5, O2–C3, C4–H6
reaction energy -48.4 kcal/mol